Calculated reaction energies (electronic energies, gas phase; reactants and products apart; closed-shell steps only; ±0.03 eV)

C1NO[CH:2]([CH3:3])[S:4]C1=[CH2:1]>>C(NO[CH:2]=[CH2:3])C([CH3:1])=[S:4]
broken C2–S4, C3–H5; formed C1–H5
ΔE 0.70 eV

C=C1C[NH:1][O:2][CH:3](C)S1>>C=C(C[NH2:1])S[C:3](C)=[O:2]
broken N1–O2, C3–H4; formed N1–H4
ΔE -1.73 eV

C=C1SC(C)[O:3][NH:2][CH2:1]1>>C=C(SC(C)[OH:3])[CH:1]=[NH:2]
broken C1–H4, N2–O3; formed O3–H4
ΔE -1.12 eV

C=C1[CH2:1][NH:2][O:3][CH:4](C)[S:5]1>>C=C1[CH:1]([NH2:2])[S:5]1.C[CH:4]=[O:3]
broken C1–H6, N2–O3, C4–S5; formed C1–S5, N2–H6
ΔE -0.25 eV

CC1O[NH:3]C[C:2](=[CH2:1])S1>>C[C@@H]1O[N:3]2C[C@:2]2([CH3:1])S1
broken N3–H4; formed C1–H4, C2–N3
ΔE 0.38 eV

CC1O[NH:3]C[C:2](=[CH2:1])S1>>C[C@@H]1O[N:3]2C[C@@:2]2([CH3:1])S1
broken N3–H4; formed C1–H4, C2–N3
ΔE 0.42 eV

---

CC[C@H:1]1C([SiH3])=CC[C@:2]1(C)[CH:3]=O>>CC[C:1]1=[C:2](C)CC=C1[SiH3].O=[CH2:3]
broken C1–H4, C2–C3; formed C3–H4
ΔE 1.02 eV

CC[C@H]1C([SiH3])=C[CH2:1][C@:2]1(C)[CH:3]=O>>CCC1C([SiH3])=C[CH:1]=[C:2]1C.O=[CH2:3]
broken C1–H4, C2–C3; formed C3–H4
ΔE 1.09 eV

---

C[C:1]1=C(C=S)C1.O=C(S)C(O)=[NH:2]>>C[C:1]1(/[NH+:2]=C(/O)C(=O)S)C/C1=C/[S-]
formed C1–N2
ΔE 0.15 eV

C[C:1]1=[C:2](C=S)C1.O=C(S)C(=[NH:3])[OH:4]>>C[C@@H:1]1C[C@@:2]1(C=S)[NH:3]C(C(=O)S)=[O:4]
broken O4–H5; formed C1–H5, C2–N3
ΔE -2.40 eV

C[C:1]1=C([CH:2]=S)C1.N=C(O)[C:3](S)=[O:4]>>C[C@:1]1([C@@:3](S)(C(=N)O)[OH:4])CC1=[C:2]=S
broken C2–H5; formed C1–C3, H5–O4
ΔE -0.75 eV

C[C:1]1=[C:2](C=[S:3])C1.N=C(C(=O)S)[OH:4]>>C[CH:1]1C[C:2]12[CH-][S+:3]2[O:4]C(=N)C(=O)S
broken O4–H5; formed C1–H5, C2–S3, S3–O4
ΔE 0.99 eV

---

C/C=C(/C)C[CH2:1][CH:2](C)[NH2:3]>>C/C=C(/C)C/[CH:1]=[CH:2]/C.[NH3:3]
broken C1–H4, C2–N3; formed N3–H4
ΔE 0.66 eV

C/C=C(/C)CC[CH:1]([CH3:2])[NH2:3]>>C/C=C(/C)CC[CH:1]=[NH:3].[CH4:2]
broken C1–C2, N3–H4; formed C2–H4
ΔE 0.71 eV

C/[CH:1]=[C:2](/C)CC[CH:3](C)N>>C[CH2:1][C@:2]1(C)CC[C@:3]1(C)N
broken C3–H4; formed C1–H4, C2–C3
ΔE 0.10 eV

C/C=C(/C)C[CH2:1][CH:2](N)[CH3:3]>>C/C=C(/C)C[CH3:1].N[CH:2]=[CH2:3]
broken C1–C2, C3–H4; formed C1–H4
ΔE 0.94 eV

---

O=NC#C[C:1]1(Cl)C=C[C][S:2]1>>O=NC#C/[C:1](Cl)=C\C=C=[S:2]
broken C1–S2
ΔE -1.40 eV

---

COC(N[OH:2])=[C:1]=C=O>>CO/C(=[NH+]/[O-:2])[CH:1]=C=O
broken O2–H3; formed C1–H3
ΔE 0.08 eV

COC(=[C:1]=C=O)[NH:2]O>>CO/C([CH:1]=C=O)=[N:2]\O
broken N2–H3; formed C1–H3
ΔE -0.50 eV

O=C=[C:3]=C(NO)[O:2][CH3:1]>>O=C=[C:3](C(NO)=[O:2])[CH3:1]
broken C1–O2; formed C1–C3
ΔE -1.46 eV

COC(=C=C=[O:1])[NH:2]O>>CO/C(C#C[OH:1])=[N:2]\O
broken N2–H3; formed O1–H3
ΔE 0.96 eV

COC(=[C:1]=C=O)[NH:2][OH:3]>>COC([C:1](=C=O)[OH:3])=[NH:2]
broken N2–O3; formed C1–O3
ΔE -1.71 eV